Lowest calculated barriers found (gas phase, no zero-point energy; reactants and products apart; closed-shell steps only)

reactant: NC1CCC(=S)NC1
product: NC1CCC(S)=NC1
barrier: 35.8 ± 0.6 kcal/mol
reaction energy: +10.0 ± 0.6 kcal/mol

reactant: NC1CCC(=S)NC1
product: S[C@]12CC[C@H](CN1)N2
barrier: 54.6 ± 0.6 kcal/mol
reaction energy: +15.2 ± 0.6 kcal/mol

reactant: NC1CCC(=S)NC1
product: NC1CC=C(S)NC1
barrier: 62.4 ± 0.6 kcal/mol
reaction energy: +15.3 ± 0.6 kcal/mol

reactant: NC1CCC(=S)NC1
product: C=C(N)CCC(=N)S
barrier: 74.3 ± 0.6 kcal/mol
reaction energy: +20.8 ± 0.6 kcal/mol

reactant: NC1CCC(=S)NC1
product: N=CC(N)CCC=S
barrier: 78.9 ± 0.6 kcal/mol
reaction energy: +30.8 ± 0.6 kcal/mol

reactant: NC1CCC(=S)NC1
product: CCC(=S)NCC=N
barrier: 102.3 ± 0.6 kcal/mol
reaction energy: +14.3 ± 0.6 kcal/mol

reactant: NC1CCC(=S)NC1
product: CNC(=S)CCC=N
barrier: 102.8 ± 0.6 kcal/mol
reaction energy: +10.4 ± 0.6 kcal/mol

reactant: COC#COC/N=C\O
product: C=NC(O)C(=C=O)OC
barrier: 23.2 ± 0.6 kcal/mol
reaction energy: -29.6 ± 0.6 kcal/mol

reactant: COC#COC/N=C\O
product: C=NC=O.COC#CO
barrier: 23.8 ± 0.6 kcal/mol
reaction energy: +15.5 ± 0.6 kcal/mol

reactant: COC#COC/N=C\O
product: COC#CO/C=N/C=O.[H][H]
barrier: 56.4 ± 0.6 kcal/mol
reaction energy: +25.2 ± 0.6 kcal/mol

reactant: CNC/C(CO)=C(/C)O
product: C=C(O)C(=C)CNC.O
barrier: 67.9 ± 0.7 kcal/mol
reaction energy: +16.2 ± 0.6 kcal/mol

reactant: CNC/C(CO)=C(/C)O
product: CNCC(CO)C(C)=O
barrier: 68.1 ± 0.6 kcal/mol
reaction energy: -7.1 ± 0.6 kcal/mol

reactant: CNC/C(CO)=C(/C)O
product: C=C(CNC)C(C)(O)O
barrier: 68.4 ± 0.6 kcal/mol
reaction energy: -3.2 ± 0.6 kcal/mol

reactant: CNC/C(CO)=C(/C)O
product: C=O.CNC/C=C(/C)O
barrier: 80.4 ± 0.6 kcal/mol
reaction energy: +19.2 ± 0.6 kcal/mol

reactant: CNC/C(CO)=C(/C)O
product: CNC[C@]1([C@@H](C)O)CO1
barrier: 81.2 ± 0.6 kcal/mol
reaction energy: +15.7 ± 0.6 kcal/mol

reactant: CNC/C(CO)=C(/C)O
product: C=C=C(CO)CNC.O
barrier: 85.9 ± 0.6 kcal/mol
reaction energy: +34.9 ± 0.6 kcal/mol

reactant: CNC/C(CO)=C(/C)O
product: C.CNCC(=C=O)CO
barrier: 92.2 ± 0.7 kcal/mol
reaction energy: +20.9 ± 0.6 kcal/mol

reactant: COCC1(C)CN(C)C1
product: C=C(C)COC.C=NC
barrier: 62.3 ± 2.1 kcal/mol
reaction energy: +14.4 ± 0.6 kcal/mol

reactant: COCC1(C)CN(C)C1
product: COC1(C)CCN(C)C1
barrier: 92.3 ± 0.6 kcal/mol
reaction energy: -19.7 ± 0.6 kcal/mol

reactant: CC(=N)CCl.CNNCCS
product: CNN(CCS)C(C)(N)CCl
barrier: 44.4 ± 0.8 kcal/mol
reaction energy: -16.5 ± 0.8 kcal/mol

reactant: CC(=N)CCl.CNNCCS
product: C=C=N.CCl.CNNCCS
barrier: 88.2 ± 0.8 kcal/mol
reaction energy: +33.4 ± 0.8 kcal/mol

reactant: CCC(=O)[C@H](C)[C@@](C)(N)O
product: CCC(=O)C(C)C(C)=O.N
barrier: 39.9 ± 0.7 kcal/mol
reaction energy: +7.5 ± 0.7 kcal/mol

reactant: CCC(=O)[C@H](C)[C@@](C)(N)O
product: CCC(=O)C(C)C(C)=N.O
barrier: 55.1 ± 0.7 kcal/mol
reaction energy: +13.1 ± 0.7 kcal/mol